Calculated reactions, lowest barriers found (gas phase, electronic energies; products apart; closed-shell steps only; from a machine-learned potential, ±0.5 kcal/mol)

{
  "reactant": "C=CC(=N)N(C)C",
  "reactions_kcal_mol": [
    {
      "product": "CN(C)C1=CCN1",
      "barrier": 55.2,
      "reaction_energy": 22.1,
      "type": "ring closure (ring of 4)"
    },
    {
      "product": "C[N+]1(C)CC=C1[NH-]",
      "barrier": 59.2,
      "reaction_energy": 40.3,
      "type": "ring closure (ring of 4)"
    },
    {
      "product": "C=CC#N.CNC",
      "barrier": 59.8,
      "reaction_energy": 13.9,
      "type": "loss of dimethylamine"
    },
    {
      "product": "C=C=C(N)N(C)C",
      "barrier": 65.9,
      "reaction_energy": 23.8,
      "type": "[1,3] hydrogen shift"
    },
    {
      "product": "C=C.CN(C)C#N",
      "barrier": 103.9,
      "reaction_energy": 19.8,
      "type": "loss of ethylene"
    }
  ]
}


{
  "reactant": "C=C(CO)OC(C)(C)C",
  "reactions_kcal_mol": [
    {
      "product": "C=C(C)C.CC(=O)CO",
      "barrier": 41.1,
      "reaction_energy": -0.7
    },
    {
      "product": "C=C(C)C.C=C(O)CO",
      "barrier": 55.6,
      "reaction_energy": 12.4
    },
    {
      "product": "C=C=CO.CC(C)(C)O",
      "barrier": 79.1,
      "reaction_energy": 27.1
    },
    {
      "product": "C=COC(C)(C)C.C=O",
      "barrier": 99.9,
      "reaction_energy": 18.6,
      "type": "loss of formaldehyde"
    }
  ]
}